Partners for FC(F)(F)c1ccccc1: lowest computed barriers found (electronic energies, gas phase; relative to the pair in contact; products in contact; closed-shell steps only; ±4 kJ/mol)

- hydronium → F.F[C+](F)c1ccccc1.O (barrier 15 kJ/mol, reaction energy -17 kJ/mol)
- methoxide → CO.FC(F)(F)c1cc[c-]cc1 (barrier 21 kJ/mol, reaction energy 20 kJ/mol)
- protonated formaldehyde → C=O.F.F[C+](F)c1ccccc1 (barrier 23 kJ/mol, reaction energy -1 kJ/mol)
- nitronium → O=[N+]1O[C@H]2C=C[C@@H]1C=C2C(F)(F)F (barrier 43 kJ/mol, reaction energy 1 kJ/mol)
- cyanomethanide → N#CCC1C=C[C-](C(F)(F)F)C=C1 (barrier 46 kJ/mol, reaction energy -16 kJ/mol)
- methoxymethyl cation → COCF.F[C+](F)c1ccccc1 (barrier 61 kJ/mol, reaction energy 21 kJ/mol)
- acetylium → CC1=[O+][C@H]2C=C[C@@H]1C=C2C(F)(F)F (barrier 90 kJ/mol, reaction energy 65 kJ/mol)
- bromide → FC(F)(Br)c1ccccc1.[F-] (barrier 234 kJ/mol, reaction energy 230 kJ/mol)